[1,3] shift of a group, calculated reaction energy (electronic energies, gas phase; closed-shell steps only; from a machine-learned potential)

reaction energy in kcal/mol
- CN=C=C(F)C(C)Cl → C/C=C(F)\C(Cl)=N\C: -17.4 ± 0.6
- C[C@@H](Cl)C1=C=NOC[C@@H]1N → C[C@@H](Cl)[C@@]1(C#N)OC[C@@H]1N: -65.9 ± 0.7
- CN=C=C(F)C(C)Cl → C/C=C(F)/C(Cl)=N/C: -20.2 ± 0.6
- CC(C)(C#CO)CO → CC(C)=C=C(O)CO: -10.4 ± 0.3
- CCOC(=O)NC → CCOC(=N)OC: 24.3 ± 0.5
- CN=C=C=CN(C)C → C/C(C#N)=C\N(C)C: -39.5 ± 0.6
- BOC(S)CCC → CCC/C=[O+]\[BH2-]S: 15.1 ± 0.5
- C[C@@H]1SC[C@H]2C=C1CN2C → C=C1[C@H](C)SC[C@H]2[C@@H]1N2C: -17.6 ± 0.7
- CC1=C(O)CSN1C → C/N=C(\C)C1(O)CS1: -5.4 ± 0.6
- CCC(=C=NN)OC(C)C → CCC(=O)/C(=N\N)C(C)C: -36.2 ± 0.7
- CC1COC(F)=CN1 → C[C@@H]1CO[C@]1(F)C=N: 6.6 ± 0.6
- C=CC#CC#CN=S → C=CC#CC(=S)C#N: -50.8 ± 2.1
- NC(O)=C=C[SiH3] → C#CC(N)(O)[SiH3]: 9.4 ± 0.4
- ClC1=NCC1Cl → ClC1=CCN1Cl: 32.3 ± 0.4
- O=C=C(N=O)C1OC1=O → O=NC1=COC(=O)C1=O: -24.1 ± 0.6
- C#CC1(S)NCO1 → SC1=C=COCN1: -4.0 ± 0.5
- C/C=C/N(PC)C(C)O → CP[C@@H](C)/C=N/[C@@H](C)O: -0.7 ± 0.6